Computed activation energies (gas phase, electronic energies; relative to the pair in contact; closed-shell steps only)

Reactant: C=[N+]([O-])[O-].OCCN=C=S
Product: C=[N+]([O-])OCCO.N#C[S-]
Barrier: 124 ± 3 kJ/mol

Reactant: C=[N+]([O-])[O-].OCCN=C=S
Product: [O-]N([O-])CN(C#[S+])CCO
Barrier: 158 ± 9 kJ/mol

Reactant: C=[N+]([O-])[O-].OCCN=C=S
Product: C=CO.C=[N+]([O-])O.N#C[S-]
Barrier: 235 ± 3 kJ/mol

Reactant: C=[N+]([O-])[O-].OCCN=C=S
Product: C=N[O-].[O-]N(C#[S+])CCO
Barrier: 342 ± 9 kJ/mol

Reactant: C=[N+]([O-])[O-].OCCN=C=S
Product: C=[N+]([O-])OCCN=C=S.[OH-]
Barrier: 374 ± 3 kJ/mol

Reactant: C=[S+]C.N#N
Product: C=S.C[N+]#N
Barrier: 313 ± 2 kJ/mol